Loss of hydrogen fluoride, calculated (gas phase, electronic energies; products apart; closed-shell steps only; from a machine-learned potential, ±0.6 kcal/mol)

barrier, reaction energy in kcal/mol
N=CCC/C=C\CF | C=C=CCCC=N.F | 75.8 | +21.2
CC1(C(N)(O)F)COC1 | CC1(C(N)=O)COC1.F | 24.6 | -0.9
CS(=O)(=O)CNC(=O)C(N)C(F)F | CS(=O)(=O)CNC(=O)/C(N)=C/F.F | 71.6 | +17.9
NC(C(=O)NCC=O)C(F)(F)F | F.NC(C(=O)NCC=O)=C(F)F | 75.2 | +26.8
C=C(N)[C@@](C)(F)[C@H](C)F | C=CC(C)(F)C(=C)N.F | 62.0 | +16.7
NCC(=O)NCCF | C=CNC(=O)CN.F | 67.8 | +10.0